Computed reactant, transition state and product (electronic energies, gas phase; machine-learned potential, ±0.6 kcal/mol)

CC1=C(N)CCC(C)N1 → C=C(N)C(C)=N.C=CC (retro-[4+2] cycloaddition)

Reactant (Å):
C 1.85 -0.13 -1.83
C 0.87 0.05 -0.71
C 0.82 -0.74 0.37
N 1.68 -1.86 0.55
C -0.09 -0.47 1.53
C -0.66 0.93 1.46
C -1.15 1.22 0.03
C -2.29 0.30 -0.38
N -0.05 1.10 -0.93
H 2.72 -0.71 -1.52
H 1.39 -0.61 -2.69
H 2.22 0.84 -2.16
H 1.25 -2.56 1.15
H 1.94 -2.31 -0.32
H 0.48 -0.60 2.46
H -0.89 -1.22 1.55
H 0.11 1.66 1.72
H -1.48 1.05 2.17
H -1.50 2.25 -0.02
H -2.70 0.62 -1.33
H -1.93 -0.72 -0.49
H -3.08 0.31 0.37
H 0.43 1.98 -1.07

Transition state (Å), 57.8 kcal/mol above it:
C 1.80 -0.20 -1.93
C 0.68 -0.54 -0.98
C 0.98 -1.05 0.30
N 2.31 -1.07 0.76
C -0.07 -1.14 1.21
C -0.67 0.79 1.53
C -1.20 1.30 0.36
C -2.67 1.20 0.06
N -0.57 -0.21 -1.20
H 2.43 -1.07 -2.12
H 1.41 0.14 -2.88
H 2.44 0.59 -1.52
H 2.49 -1.79 1.44
H 2.99 -1.12 0.02
H 0.14 -1.46 2.22
H -1.03 -1.41 0.81
H 0.27 1.17 1.90
H -1.37 0.48 2.31
H -0.62 2.02 -0.21
H -2.86 1.25 -1.01
H -3.06 0.25 0.42
H -3.23 2.00 0.54
H -0.67 0.26 -2.10

Product (Å), at 31.6 kcal/mol:
C 0.89 -0.47 -1.68
C -0.25 -1.25 -1.06
C -0.06 -1.72 0.34
N 1.27 -1.79 0.79
C -1.12 -1.92 1.14
C 1.02 2.01 1.24
C 0.07 2.64 0.55
C -1.23 2.02 0.15
N -1.35 -1.50 -1.64
H 1.76 -1.11 -1.83
H 0.59 -0.07 -2.64
H 1.20 0.34 -1.02
H 1.35 -2.25 1.68
H 1.90 -2.22 0.13
H -0.99 -2.26 2.16
H -2.11 -1.75 0.76
H 1.94 2.50 1.50
H 0.91 0.97 1.54
H 0.23 3.67 0.26
H -1.35 2.04 -0.94
H -1.30 0.99 0.49
H -2.07 2.58 0.57
H -1.35 -1.08 -2.57

Changing bonds at start, saddle and product (Å; atoms numbered as listed): C5-C6 1.52, 2.05, 4.48; C7-N9 1.46, 2.26, 4.90